Calculated relative energies of isomers, kcal/mol (gas phase, no zero-point energy; best shapes found)

isomer,energy
C[C@]12CC[C@H](C1)C1=C[CH+]C(F)=C[C@H]12,0
C[C@H]1C[C@H]2[C@@H](C1)C21C=C[C+](F)C=C1,0
C[C+]1CCC(c2ccc(F)cc2)C1,3 ± 1
Fc1ccc(C2CC[CH+]CC2)cc1,13 ± 1

isomer,energy
O=C1OC[C@H]2COC=C[C@@H]12,0
COC(=O)C1C=COC=C1,15 ± 1
COC(O)=C1C=COC=C1,33 ± 1
COC(=O)C1C=CO[C]C1,66 ± 1

isomer,energy
CC1(N=S)N=N1,0
S=NC12CN1N2,37 ± 2
CC12N3SN1N32,49 ± 2

isomer,energy
CS(=O)(=O)C/N=C\N,0
CS(=O)([O-])=CNC=[NH2+],30 ± 1
C=S(=O)([O-])CNC=[NH2+],42 ± 1